Loss of hydrogen fluoride, calculated barrier and reaction energy (gas phase, electronic energies; products apart; closed-shell steps only; from a machine-learned potential, ±0.6 kcal/mol)

(barrier, reaction energy; kcal/mol)
C[C@@H]1[C@@H](C)N1[C@](C)(O)F → CC(=O)N1[C@H](C)[C@H]1C.F: 24.0, +1.4
CO/C=N/C(N)(F)N=N → CO/C=N/C(=N)N=N.F: 36.5, +14.0
C/N=C(\ON)C(NF)SO → C/N=C(\ON)C(=N)SO.F: 45.3, -43.8
C[C@@](F)(C#N)[C@@H]1CCC1=O → C=C(C#N)C1CCC1=O.F: 67.1, +11.7
CS[C@@H](N)[C@H](C)F → C=CC(N)SC.F: 65.7, +15.6
CNC(F)(P)C(=O)C=O → CNC(=P)C(=O)C=O.F: 45.0, -0.5